Isomers by computed energy, kcal/mol (gas phase, no zero-point energy; best shapes found; from a machine-learned potential, ±0.5 kcal/mol)

C=C=NC(=N)[SiH3] < C#C/N=C(\N)[SiH3] < C#CNC(N)=[SiH2] < [SiH3]C1=N[C-]=C[NH2+]1
0, 2, 29, 55